Lowest calculated barriers found (gas phase, no zero-point energy; closed-shell steps only; machine-learned potential, ±0.7 kcal/mol)

# CCC[C@H]1[C@@H](S)C[C@@]1(C)N
  CCCC(C=S)C(C)(C)N   Ea = 69.6 kcal/mol; reaction energy -1.9 kcal/mol
  CCC[C@H](C(C)=N)[C@H](C)S   Ea = 88.0 kcal/mol; reaction energy -8.0 kcal/mol